Lowest calculated barriers found (gas phase, no zero-point energy; products apart; closed-shell steps only)

reaction, barrier, reaction energy (kJ/mol)
C=C/C(=C\N)CC>>C/C=C(\C=N)CC  126 ± 2  -10 ± 2
C=C/C(=C\N)CC>>CCC1=CCC1N  223 ± 2  49 ± 2
C=C/C(=C\N)CC>>C/C=C1\CCC1N  268 ± 9  39 ± 2
CC1(C)SC(=N)CCCN1Cl>>CC(C)(S)N(Cl)CCCC#N  228 ± 3  2 ± 3
CC1(C)SC(=N)CCCN1Cl>>CC1(C)SC(N)=CCCN1Cl  253 ± 3  11 ± 3
N#CC(O)(Cl)N=O>>Cl.N#CC(=O)N=O  206 ± 2  53 ± 9
N#CC(O)(Cl)N=O>>O=NC1(O)N=C1Cl  257 ± 9  112 ± 2
N#CC(O)(Cl)N=O>>C#N.O=NC(=O)Cl  326 ± 2  40 ± 9
N#CC(O)(Cl)N=O>>N#CC(=O)Cl.N=O  354 ± 9  59 ± 9
O[C@H]1C[C@@H](OP)C1>>O.POC1C=CC1  316 ± 2  79 ± 2
O[C@H]1C[C@@H](OP)C1>>O=CCC(O)CP  326 ± 2  -27 ± 2
O[C@H]1C[C@@H](OP)C1>>CC(CC=O)OP  333 ± 2  -49 ± 2
O[BH2-][NH2+]CBr>>BNCBr.O  110 ± 2  47 ± 1
O[BH2-][NH2+]CBr>>Br.CNBO  134 ± 2  -107 ± 2
O[BH2-][NH2+]CBr>>OBNCBr.[H][H]  161 ± 2  -49 ± 1
O[BH2-][NH2+]CBr>>[H][H].[O-]B[NH2+]CBr  268 ± 2  100 ± 1
O[BH2-][NH2+]CBr>>NC(Br)BO.[H][H]  273 ± 1  46 ± 2
O=C1CCC1c1ccncc1>>C=C.O=C=Cc1ccncc1  191 ± 3  106 ± 3
O=C1CCC1c1ccncc1>>C=C=O.C=Cc1ccncc1  226 ± 3  98 ± 3
O=C1CCC1c1ccncc1>>O=C=CC/C=C1/C=CN=CC1  294 ± 3  135 ± 3
O=C1CCC1c1ccncc1>>C=CC(=O)Cc1ccncc1  301 ± 3  -8 ± 3
O=C1CCC1c1ccncc1>>[O-]C1=CCC1C1=CC=[N+]=CC1  305 ± 3  301 ± 9
O=C1CCC1c1ccncc1>>C=CC(=O)/C=C1/C=CN=CC1  308 ± 9  94 ± 3
O=C1CCC1c1ccncc1>>OC1=C(c2ccncc2)CC1  313 ± 3  35 ± 3
O=C1CCC1c1ccncc1>>O=C[C@@H]1C[C@H]1c1ccncc1  338 ± 3  26 ± 3
O=C1CCC1c1ccncc1>>O=C1CCC1C1=C=CN=CC1  465 ± 3  309 ± 3